Calculated relative energies of isomers, kcal/mol (electronic energies, gas phase; best shapes found; machine-learned potential)

| isomer | energy |
|---|---|
| C/C=N/C(C)=C\CC(C)C | 0.0 |
| CC/N=C(C)\C=C/C(C)C | 3.2 ± 0.7 |
| CC1=N[C@H](C)[C@@H]1CC(C)C | 3.6 ± 0.7 |

| isomer | energy |
|---|---|
| CC1CC2=C(CCSN2)CO1 | 0.0 |
| CC1CC(=N)/C(=C\CS)CO1 | 6.6 ± 0.8 |
| C/C=C1/COC(C)C/C1=N\S | 12.9 ± 0.8 |
| C/C=C1\COC(C)C\C1=[NH+]\[S-] | 17.6 ± 0.8 |
| C=CC1=C(NS)CC(C)OC1 | 17.8 ± 0.8 |
| C[C@H]1C[C@@]2(NS)CC=C2CO1 | 32.8 ± 0.8 |

| isomer | energy |
|---|---|
| C=CC(=O)C/C=C\O | 0.0 |
| C=C/C(O)=C/CC=O | 1.7 ± 0.3 |
| C=CC1C=CCOO1 | 65.8 ± 0.3 |
| C[C@H]1[C@H]2C=COO[C@@H]12 | 71.2 ± 0.3 |

| isomer | energy |
|---|---|
| O=C=CC=C=C1CN1 | 0.0 |
| C#COC(=C=C)C=N | 18.9 ± 0.6 |
| C#COC1(C#C)CN1 | 35.1 ± 0.6 |
| C#COC12CN1C2=C | 46.4 ± 0.6 |

| isomer | energy |
|---|---|
| C[C@H]1CC[C@](C)(N)SCS1 | 0.0 |
| CC(=N)CCC(C)SCS | 9.6 ± 0.7 |
| C=[S+][C@@](C)(N)CC[C@H](C)[S-] | 63.9 ± 2.1 |

| isomer | energy |
|---|---|
| O=C(/C=C\CO)c1cccs1 | 0.0 |
| O=C/C=C\C(O)c1cccs1 | 7.9 ± 0.8 |
| C1=CC(c2cccs2)OOC1 | 61.8 ± 0.8 |